Calculated reactions (gas phase, no zero-point energy; relative to separate molecules; closed-shell steps only; from a machine-learned potential)

From C=COC(C#CC)/C=C/[SiH3]
  CC(=C=C/C=C/[SiH3])CC=O   barrier 27.9 ± 0.7 kcal/mol  ([3,3] sigmatropic shift)
  CC#C/C=C/C([SiH3])CC=O   barrier 30.0 ± 0.7 kcal/mol  ([3,3] sigmatropic shift)
  CC#C/C=C\C([SiH3])CC=O   barrier 30.3 ± 0.7 kcal/mol  ([3,3] sigmatropic shift)
  C=C=O.CC=C=C/C=C/[SiH3]   barrier 46.4 ± 0.7 kcal/mol  (loss of ketene)
  C=COC1=CC([SiH3])C(C)=C1   barrier 66.7 ± 0.7 kcal/mol
  CC1=CC(/C=C/[SiH3])OC=C1   barrier 66.8 ± 0.7 kcal/mol

From CCPOC(=O)Cl
  CCPCl.O=C=O   barrier 32.8 ± 0.5 kcal/mol  (loss of carbon dioxide)
  C=C.O=C(Cl)OP   barrier 57.0 ± 0.5 kcal/mol  (loss of ethylene)
  CC=P.O=C(O)Cl   barrier 64.7 ± 0.5 kcal/mol
  CCP1OC1(O)Cl   barrier 64.8 ± 0.5 kcal/mol
  Cl.O=C1CCPO1   barrier 64.9 ± 0.5 kcal/mol  (loss of hydrogen chloride)
  CPCOC(=O)Cl   barrier 81.6 ± 0.5 kcal/mol

From S=C1NC2CC(Cl)=C12
  C=C(Cl)C1=CNC1=S   barrier 25.0 ± 0.6 kcal/mol  (ring opening)
  SC1=NC2CC(Cl)=C12   barrier 48.7 ± 0.6 kcal/mol  ([1,3] hydrogen shift)
  C=CNC(=S)C#CCl   barrier 49.3 ± 2.1 kcal/mol
  SC1=C2C(Cl)=CC2N1   barrier 57.7 ± 0.6 kcal/mol  ([1,5] hydrogen shift)
  S=C1N2[C@H]3C[C@H](Cl)[C@]132   barrier 76.5 ± 0.6 kcal/mol

From C[C@]12N[C@@]1(N)[C@H]2S
  C[C@@H]1N[C@@]2(N)S[C@@H]12   barrier 33.7 ± 0.5 kcal/mol
  CC1=CC(=N)N1.S   barrier 58.7 ± 0.5 kcal/mol  (loss of hydrogen sulfide)

From C=COC/C=C\F
  C=CC(F)CC=O   barrier 37.1 ± 0.5 kcal/mol  ([3,3] sigmatropic shift)

From CCC(C)(O)C(C)=O
  C=C(CC)C(C)=O.O   barrier 70.7 ± 0.3 kcal/mol  (loss of water)
  C.CCC(C)=O.[C-]#[O+]   barrier 71.3 ± 0.5 kcal/mol
  C[C@@]1(O)CC[C@]1(C)O   barrier 87.3 ± 0.3 kcal/mol
  CC.CC(=O)C(C)=O   barrier 91.5 ± 0.3 kcal/mol  (loss of ethane)
  CC(=O)C(C)(C)CO   barrier 105.3 ± 0.3 kcal/mol

From C=COC(C=C)C(=C)C
  C=C(C)/C=C/CCC=O   barrier 27.4 ± 0.4 kcal/mol  ([3,3] sigmatropic shift)
  C=C/C=C(\C)CCC=O   barrier 30.8 ± 0.4 kcal/mol  ([3,3] sigmatropic shift)
  C=C/C=C(/C)CCC=O   barrier 32.0 ± 0.4 kcal/mol  ([3,3] sigmatropic shift)
  C=C=CC(=C)C.CC=O   barrier 52.9 ± 0.4 kcal/mol  (loss of acetaldehyde)
  C=CC1=C(C)CCCO1   barrier 61.6 ± 0.4 kcal/mol
  C#C.C=COC=C(C)C   barrier 71.0 ± 0.4 kcal/mol  (loss of acetylene)
  C=C[C@H]1O[C@@H](C)C=C1C   barrier 90.6 ± 0.4 kcal/mol

From CC(=O)NPO.N=C(N)CS
  CC(O)(NPO)NC(=N)CS   barrier 31.8 ± 0.8 kcal/mol  (addition)
  CC(=O)NP(O)NC(N)CS   barrier 45.0 ± 0.8 kcal/mol  (addition)
  CC(=O)NP(O)C(N)(N)CS   barrier 48.2 ± 0.8 kcal/mol  (addition)